Lowest calculated barriers found (gas phase, electronic energies; reactants and products apart; closed-shell steps only; machine-learned potential)

Reactions of O=Nc1[c-][nH+]cs1
  C1=[NH+]C2=C([N-]O2)S1   activation energy 179 ± 9 kJ/mol; reaction energy 80 ± 2 kJ/mol  (ring closure (ring of 4))
  O=Nc1cncs1   activation energy 189 ± 2 kJ/mol; reaction energy -198 ± 2 kJ/mol  ([1,2] hydrogen shift)
  O=NC1=C=NCS1   activation energy 271 ± 9 kJ/mol; reaction energy 68 ± 9 kJ/mol  ([1,2] hydrogen shift)
  [CH]NC1=C(N=O)S1   activation energy 395 ± 2 kJ/mol; reaction energy 293 ± 2 kJ/mol  ([1,3] shift of a group)
Reactions of CC(Cl)=C=O.NC(O)=C=C=S
  C=C(Cl)C=O.N=C(O)C#CS   activation energy 232 ± 9 kJ/mol; reaction energy 20 ± 3 kJ/mol
Reactions of NCC(=S)C(=S)N1CCO1
  NCC(=S)/C(S)=N/CC=O   activation energy 125 ± 9 kJ/mol; reaction energy -203 ± 3 kJ/mol
  NCC12OCCN=C1SS2   activation energy 207 ± 9 kJ/mol; reaction energy -219 ± 3 kJ/mol
  C=CO/N=C(\S)C(=S)CN   activation energy 226 ± 3 kJ/mol; reaction energy -44 ± 3 kJ/mol
  C=C.NCC(=S)C1=NOS1   activation energy 244 ± 3 kJ/mol; reaction energy 77 ± 3 kJ/mol  (loss of ethylene)
Reactions of C[C@H]1N=C(F)CO[C@H]1Br
  C=C(F)/N=C/C.O=CBr   activation energy 240 ± 3 kJ/mol; reaction energy 104 ± 3 kJ/mol  (retro-[4+2] cycloaddition)
  CC1(Br)COCC(F)=N1   activation energy 253 ± 3 kJ/mol; reaction energy 6 ± 3 kJ/mol
  CC(C=O)/N=C(/F)CBr   activation energy 299 ± 3 kJ/mol; reaction energy 32 ± 3 kJ/mol
  C=CC(Br)OCC(=N)F   activation energy 330 ± 3 kJ/mol; reaction energy 78 ± 3 kJ/mol
  CC(=C/Br)/N=C(/F)CO   activation energy 355 ± 3 kJ/mol; reaction energy 53 ± 3 kJ/mol
  C.FC1=COC(Br)C=N1   activation energy 362 ± 3 kJ/mol; reaction energy 116 ± 3 kJ/mol  (loss of methane)
  C[C@H]1N=C=CO[C@H]1Br.F   activation energy 391 ± 3 kJ/mol; reaction energy 270 ± 3 kJ/mol  (loss of hydrogen fluoride)
  C=C(F)NC(C)C(=O)Br   activation energy 393 ± 9 kJ/mol; reaction energy 0 ± 3 kJ/mol
Reactions of CC/C(=C/O)CB(C)O
  CC/C(C)=C/OB(C)O   activation energy 230 ± 3 kJ/mol; reaction energy -121 ± 3 kJ/mol
  CCC(C=O)CB(C)O   activation energy 271 ± 3 kJ/mol; reaction energy -30 ± 3 kJ/mol
  C=C(C=O)CC.CBO   activation energy 275 ± 3 kJ/mol; reaction energy 98 ± 3 kJ/mol
  CC[C@H]1CB(C)O[C@H]1O   activation energy 284 ± 3 kJ/mol; reaction energy -44 ± 3 kJ/mol
Reactions of CC(=O)ONCBr
  Br.C=NOC(C)=O   activation energy 139 ± 2 kJ/mol; reaction energy 68 ± 2 kJ/mol  (loss of hydrogen bromide)
  CC(=O)O.N=CBr   activation energy 190 ± 2 kJ/mol; reaction energy -96 ± 2 kJ/mol  (loss of acetic acid)
  CC(=O)OCNBr   activation energy 223 ± 3 kJ/mol; reaction energy -47 ± 2 kJ/mol
  C=C(O)ONCBr   activation energy 336 ± 2 kJ/mol; reaction energy 116 ± 2 kJ/mol  ([1,3] hydrogen shift)
Reactions of C=C=C(Cl)OC(C)(O)ON
  C=CC(=O)Cl.CC(=O)ON   activation energy 80 ± 3 kJ/mol; reaction energy -151 ± 3 kJ/mol
  C=C(N)C(=O)Cl.CC(=O)O   activation energy 221 ± 9 kJ/mol; reaction energy -341 ± 3 kJ/mol  (loss of acetic acid)
  CC(=O)ON.OCC#CCl   activation energy 265 ± 3 kJ/mol; reaction energy 33 ± 3 kJ/mol
Reactions of O=C1OC(OC(F)=S)O1
  O=C=O.O=COC(F)=S   activation energy 107 ± 3 kJ/mol; reaction energy -72 ± 3 kJ/mol  (retro-[2+2] cycloaddition)
  O=COC(=O)SC(=O)F   activation energy 117 ± 3 kJ/mol; reaction energy -71 ± 3 kJ/mol
  O=C1OC(SC(=O)F)O1   activation energy 210 ± 3 kJ/mol; reaction energy -47 ± 3 kJ/mol  ([1,3] shift of a group)
  O=C1OC(F)O1.O=C=S   activation energy 283 ± 3 kJ/mol; reaction energy -93 ± 3 kJ/mol
Reactions of CC(=O)CNOC(C)=O
  CC(=O)C=N.CC(=O)O   activation energy 166 ± 3 kJ/mol; reaction energy -97 ± 3 kJ/mol  (loss of acetic acid)
  C=N.CC(=O)OC(C)=O   activation energy 215 ± 3 kJ/mol; reaction energy -71 ± 3 kJ/mol
  CC(=O)NCOC(C)=O   activation energy 216 ± 3 kJ/mol; reaction energy -212 ± 3 kJ/mol
  C=C(O)CNOC(C)=O   activation energy 296 ± 3 kJ/mol; reaction energy 48 ± 3 kJ/mol  ([1,3] hydrogen shift)
  C=C(O)ONCC(C)=O   activation energy 313 ± 3 kJ/mol; reaction energy 106 ± 3 kJ/mol  ([1,3] hydrogen shift)
Reactions of C=C=C(CC)C(C)(N)O
  C=C=C(CC)C(C)=O.N   activation energy 161 ± 3 kJ/mol; reaction energy 12 ± 3 kJ/mol  (loss of ammonia)
  CC#CCC.CC(N)=O   activation energy 169 ± 3 kJ/mol; reaction energy -19 ± 3 kJ/mol
  C=C=C(CC)C(C)=N.O   activation energy 222 ± 3 kJ/mol; reaction energy 34 ± 3 kJ/mol  (loss of water)
  C=C.CC#CC(C)(N)O   activation energy 244 ± 3 kJ/mol; reaction energy 113 ± 3 kJ/mol  (loss of ethylene)
  C=C=C(CC)C(=C)N.O   activation energy 261 ± 3 kJ/mol; reaction energy 51 ± 3 kJ/mol  (loss of water)
  C.C=C=C(CC)C(N)=O   activation energy 321 ± 3 kJ/mol; reaction energy -32 ± 3 kJ/mol  (loss of methane)
Reactions of NCC1(S)CNO1
  NCC(=S)CNO   activation energy 143 ± 2 kJ/mol; reaction energy -33 ± 2 kJ/mol
  N/C=C1\CNO1.S   activation energy 235 ± 2 kJ/mol; reaction energy 101 ± 2 kJ/mol  (loss of hydrogen sulfide)
  NCC1=CNO1.S   activation energy 248 ± 2 kJ/mol; reaction energy 104 ± 2 kJ/mol  (loss of hydrogen sulfide)
Reactions of C/C=N\C(=C=C=O)CC
  C=C/N=C(\C=C=O)CC   activation energy 109 ± 3 kJ/mol; reaction energy -51 ± 3 kJ/mol  ([1,5] hydrogen shift)
  C=CN1C(=C=O)C1CC   activation energy 279 ± 9 kJ/mol; reaction energy 114 ± 3 kJ/mol